Isomers, calculated energies in kcal/mol (gas phase, no zero-point energy; best shapes found; from a machine-learned potential, ±0.6 kcal/mol)

| isomer | energy |
|---|---|
| CN/C=C/C(=O)/C=N\O | 0.0 |
| CN/C=C/C(=O)CN=O | 13.3 |
| CN/C=C/C(O)=C\N=O | 16.6 |
| C=NOC(C=C=O)NC | 18.4 |
| C/N=C/CC(=O)CN=O | 20.4 |

| isomer | energy |
|---|---|
| CCNC(N=C=O)OCC | 0.0 |
| CCOC(CC)NN=C=O | 25.4 |
| CCOC(CC)NOC#N | 57.9 |

| isomer | energy |
|---|---|
| CC(=N)NCF | 0.0 |
| CN/C=N/CF | 9.9 |
| N=CCNCF | 14.6 |
| NC/C=N/CF | 15.6 |
| FCNC1CN1 | 29.5 |
| NC[CH-]/[NH+]=C/F | 57.5 |

| isomer | energy |
|---|---|
| C/C(N)=N/C(C)(CO)CO | 0.0 |
| C[C@]1(CO)COC[C@@H](N)N1 | 8.4 |
| C=C(N)NC(C)(CO)CO | 10.7 |
| C=C([NH3+])[N-]C(C)(CO)CO | 53.2 |